Calculated reactions, lowest barriers found (gas phase, electronic energies; relative to separate molecules; products apart, ions in contact; closed-shell steps only; machine-learned potential)

reaction, barrier, reaction energy (kJ/mol)
CC1(NO)CN1>>C/C(CN)=N\O  193 ± 2  -101 ± 2
CC1(NO)CN1>>[CH2-]/[NH+]=C(/C)NO  198 ± 2  98 ± 2
CC1(NO)CN1>>C=[NH+]C(C)=N.[OH-]  238 ± 9  110 ± 9
CC1(NO)CN1>>CC1=NC1.NO  255 ± 2  111 ± 2
CC1CSC=N1.NC#CNCS>>C[C@@H]1CS[C@@H](C(=C=N)NCS)N1  85 ± 4  -107 ± 4
CC1CSC=N1.NC#CNCS>>C[C@@H]1CS[C@H](C(N)=C=NCS)N1  101 ± 4  -112 ± 4
CC1CSC=N1.NC#CNCS>>C[C@@H]1CSC([C@@H]([C]N)NCS)=N1  186 ± 4  -65 ± 4
N[C@@H](CF)[C@H](O)CO>>C=C(N)C(O)CO.F  290 ± 2  29 ± 2
N[C@@H](CF)[C@H](O)CO>>N/C(=C\CO)CF.O  309 ± 2  38 ± 2
N[C@@H](CF)[C@H](O)CO>>NC(/C=C/O)CF.O  313 ± 2  53 ± 2
N[C@@H](CF)[C@H](O)CO>>C=C(O)C(N)CF.O  324 ± 2  27 ± 2
N[C@@H](CF)[C@H](O)CO>>NC(CF)CC=O.O  326 ± 2  14 ± 2
C=NC/N=C/Cl.NCC1C=NC1>>C=N/C=N\[C@@H](Cl)[C@@H]1NC[C@H]1CN  105 ± 4  -111 ± 4
C=NC/N=C/Cl.NCC1C=NC1>>NC[C@@H]1C=N[C@H]1CNC/N=C/Cl  134 ± 4  -102 ± 4
C=NC/N=C/Cl.NCC1C=NC1>>NC[C@@H]1C=N[C@@H]1CNC/N=C/Cl  134 ± 4  -99 ± 4
C[C@@]12CC(=N)[C@@H]1[C@@H]2N>>CC1(C=N)C=C(N)C1  176 ± 2  -30 ± 2
C[C@@]12CC(=N)[C@@H]1[C@@H]2N>>CC1(C=N)CC(=N)C1  181 ± 9  -47 ± 2
C[C@@]12CC(=N)[C@@H]1[C@@H]2N>>C=C1CC(N)=CC1N  220 ± 3  -99 ± 2
C[C@@]12CC(=N)[C@@H]1[C@@H]2N>>C=C1CC(=N)CC1N  253 ± 9  -104 ± 2
C[C@@]12CC(=N)[C@@H]1[C@@H]2N>>CC1(C)[C@H](C#N)[C@@H]1N  344 ± 3  -95 ± 2
C[C@@]12CC(=N)[C@@H]1[C@@H]2N>>C[C@H]1CC(=N)[C@@H]1C=N  369 ± 2  -45 ± 2
C[C@@]1(C[SiH3])C[C@H]1O>>C=C(C)C(O)C[SiH3]  255 ± 2  -40 ± 2
C[C@@]1(C[SiH3])C[C@H]1O>>C/C(O)=C(/C)C[SiH3]  281 ± 2  -59 ± 2
C[C@@]1(C[SiH3])C[C@H]1O>>C=C(C[SiH3])C(C)O  299 ± 2  -41 ± 2
C[C@@]1(C[SiH3])C[C@H]1O>>C=C(C)CC=O.[SiH4]  327 ± 3  48 ± 2